Easiest reactions found, calculated (electronic energies, gas phase; reactants and products apart; closed-shell steps only)

Start: CNC(N)/N=C/N
  C/N=C/N=C/N.N   barrier 61 ± 1 kcal/mol   reaction energy +8 ± 1 kcal/mol  (loss of ammonia)
Start: OC[C@](S)(Br)O[C@@H]1CN1
  Br.OCC(=S)OC1CN1   barrier 30 ± 1 kcal/mol   reaction energy +11 ± 1 kcal/mol  (loss of hydrogen bromide)
  OC1CN1.OCC(=S)Br   barrier 46 ± 1 kcal/mol   reaction energy +16 ± 1 kcal/mol
  C/N=C/OC(S)(Br)CO   barrier 64 ± 1 kcal/mol   reaction energy -14 ± 1 kcal/mol
  O/C=C(\S)Br.OC1CN1   barrier 77 ± 1 kcal/mol   reaction energy +15 ± 1 kcal/mol
  Br[C]OC1CN1.C=O.S   barrier 79 ± 1 kcal/mol   reaction energy +79 ± 1 kcal/mol
Start: C=C=C(C(C)N)N(S)PCS
  C=C/C(C(C)N)=[N+](\[S-])PCS   barrier 22 ± 1 kcal/mol   reaction energy -14 ± 1 kcal/mol  ([1,4] hydrogen shift)
  C=C=C(C(C)N)N(S)[PH2]1CS1   barrier 33 ± 1 kcal/mol   reaction energy +20 ± 1 kcal/mol
  CC#CC(C)N.SC/P=N/S   barrier 37 ± 1 kcal/mol   reaction energy +12 ± 1 kcal/mol
  C=C=C(/N=P/CS)C(C)N.S   barrier 48 ± 2 kcal/mol   reaction energy +5 ± 1 kcal/mol  (loss of hydrogen sulfide)
  CC#CN(S)PCS.CC=N   barrier 53 ± 1 kcal/mol   reaction energy +22 ± 1 kcal/mol
Start: COC[C@]1(F)C[C@@H]1C
  CC/C=C(/F)COC   barrier 69 ± 2 kcal/mol   reaction energy -6 ± 1 kcal/mol
  C/C=C/C(F)COC   barrier 74 ± 1 kcal/mol   reaction energy -7 ± 1 kcal/mol
  C[C@H]1COC[C@@]1(C)F   barrier 81 ± 2 kcal/mol   reaction energy -31 ± 1 kcal/mol
Start: C#CSN(C)CS
  C/N=C/S.C=C=S   barrier 34 ± 1 kcal/mol   reaction energy -8 ± 1 kcal/mol
  C/N=C\S.C=C=S   barrier 36 ± 1 kcal/mol   reaction energy -8 ± 1 kcal/mol
  C=C=S.C=NCS   barrier 36 ± 1 kcal/mol   reaction energy -1 ± 1 kcal/mol
  C#CS[NH+](C)C[S-]   barrier 37 ± 1 kcal/mol   reaction energy +28 ± 1 kcal/mol  ([1,3] hydrogen shift)
  CN1CSC[C]S1   barrier 39 ± 1 kcal/mol   reaction energy +1 ± 1 kcal/mol
Start: CC(=S)/N=C/C/C=C(/C)O
  CC(=O)[C@H]1C[C@H]1NC(C)=S   barrier 14 ± 1 kcal/mol   reaction energy -9 ± 1 kcal/mol
  CC1=N[C@H]2C[C@H]2[C@@](C)(O)S1   barrier 22 ± 1 kcal/mol   reaction energy -4 ± 1 kcal/mol
  C=C(O)[C@H]1C[C@H]1NC(C)=S   barrier 49 ± 1 kcal/mol   reaction energy +6 ± 1 kcal/mol
  CC(=O)/C=C/C/N=C(/C)S   barrier 60 ± 1 kcal/mol   reaction energy -2 ± 1 kcal/mol
Start: CC[C@]1(C)[C@@H](SN)[C@]1(O)[SiH3]
  CCC(C)(C=S)C(=O)[SiH3].N   barrier 26 ± 1 kcal/mol   reaction energy -4 ± 1 kcal/mol  (loss of ammonia)
  CC[C@@](C)([C]O)[C@H]([SiH3])SN   barrier 39 ± 1 kcal/mol   reaction energy +35 ± 1 kcal/mol
Start: CPNC#CN.S=c1nc(Cl)oo1
  CPNC1=C(N)C2(N=C(Cl)OO2)S1   barrier 18 ± 1 kcal/mol   reaction energy -36 ± 1 kcal/mol  ([2+2] cycloaddition)